Loss of acetylene, calculated reaction energy (gas phase, no zero-point energy; products apart; closed-shell steps only; ±0.7 kcal/mol)

(reaction energy; kcal/mol)
C=CSC#COC | C#C.COC=C=S | 25
C=COC(=O)C(C)(C)F | C#C.CC(C)(F)C(=O)O | 29
C#C[C@]1(C)C[C@H](C)CCN1 | C#C.CC1=NCCC(C)C1 | 16
C=CC(C#CO)(NBr)C(=C)Cl | C#C.C=C(Cl)C(=C=CO)NBr | 24